Computed activation energies (gas phase, no zero-point energy; relative to separate molecules; closed-shell steps only; from a machine-learned potential)

reaction, barrier (kcal/mol)
C1[BH-]2C3CC1[O+]23.N#CC1=C(S)N1>>S[C@@H]1NC1=C=NB1C[C@@H]2C[C@H]1O2,23 ± 1
C[Si](C)(C)CS(=O)(=O)Cl>>C=S(=O)(Cl)O[Si](C)(C)C,38 ± 1
C[Si](C)(C)CS(=O)(=O)Cl>>C[Si](C)(C)C=S(=O)=O.Cl,52 ± 1
C[Si](C)(C)CS(=O)(=O)Cl>>C[Si](C)(C)C=S(=O)(O)Cl,65 ± 1
C[Si](C)(C)CS(=O)(=O)Cl>>C[Si](C)(C)S(=O)(=O)CCl,82 ± 1
C[Si](C)(C)CS(=O)(=O)Cl>>C[Si]1(C)CS(=O)(O)(Cl)C1,86 ± 1
C/N=C(/C)CS.CC#CN=C=O>>C=NC(C)(CS)/C(=C/C)N=C=O,34 ± 1
CCSSCCl.NC(=S)CBr>>C[C@@H](SSCCl)[C@@](N)(S)CBr,71 ± 1
CC[C@@H](Br)[C@@]1(F)N[C@@H]2C[C@@H]21>>CC[C@@H](Br)C1=N[C@@H]2C[C@H]12.F,48 ± 1
CC[C@@H](Br)[C@@]1(F)N[C@@H]2C[C@@H]21>>CC[C@@H](Br)[C@@]1(F)[NH2+][C@@H]2[CH-][C@@H]21,74 ± 1
C1[SiH2][C@@H]2S[C@H]12.CCSCNN>>CCSCN[C@@H]1S[C@@H]1C[SiH2]N,66 ± 2
CC(=S)/C=N\Cl.CC(O)=C(N)N>>CC(=S)[C@@H](NCl)[C@@](C)(O)C(=N)N,11 ± 1
CC(=S)/C=N\Cl.CC(O)=C(N)N>>CC(=S)/C=N/C(C)(O)C(N)=[NH2+].[Cl-],22 ± 2
CC(=S)/C=N\Cl.CC(O)=C(N)N>>C=C(/C=N\Cl)SC(C)(O)C(N)N,26 ± 1
O=C1CC(=O)N(S)O1>>O=C([O-])CC(=O)[NH+]=S,52 ± 1
O=C1CC(=O)N(S)O1>>O=C(O)CC(=O)N=S,52 ± 1
O=C1CC(=O)N(S)O1>>O=NC(=O)CC(=O)S,60 ± 1
O=C1CC(=O)N(S)O1>>O=C=CC(=O)N(O)S,69 ± 1
O=C1CC(=O)N(S)O1>>O=c1cc(O)n(S)o1,72 ± 1
C[C@@]1(Br)C[C@H](F)OC1=O>>Br.C=C1CC(F)OC1=O,57 ± 2
C[C@@]1(Br)C[C@H](F)OC1=O>>Br.CC1=CC(F)OC1=O,57 ± 1
C[C@@]1(Br)C[C@H](F)OC1=O>>CC1(Br)C=COC1=O.F,63 ± 1
C[C@@]1(Br)C[C@H](F)OC1=O>>O=C1O[C@@H](F)C[C@H]1CBr,77 ± 1
C[C@@]1(Br)C[C@H](F)OC1=O>>CC(Br)(C=O)CC(=O)F,77 ± 1
C[C@@]1(Br)C[C@H](F)OC1=O>>C[C@H]1C(=O)O[C@@H](F)[C@H]1Br,80 ± 1
C[C@@]1(Br)C[C@H](F)OC1=O>>CC(Br)(/C=C/F)C(=O)O,86 ± 1
C[C@@]1(Br)C[C@H](F)OC1=O>>C[C@]1(CBr)C(=O)O[C@H]1F,89 ± 1
C[C@@]1(Br)C[C@H](F)OC1=O>>CC(Br)(/C=C\F)C(=O)O,91 ± 1
C=C1CNC(CN)=C1Cl>>N=C(CN)C(Cl)=C1CC1,68 ± 1
C=C1CNC(CN)=C1Cl>>C=C1CN[C@@]2(CN2)[C@H]1Cl,73 ± 1
C=C1CNC(CN)=C1Cl>>CC1=C(Cl)C(CN)=NC1,82 ± 1
C/N=C/C=C=C=O>>C=N/C=C\C=C=O,64 ± 2
C/N=C/C=C=C=O>>C/N=C1/CC1=C=O,65 ± 1
C/N=C/C=C=C=O>>CN=C=CC#CO,90 ± 1
CC(C)(F)CC1CN1>>CC(C)=CC1CN1.F,58 ± 1
CC(C)(F)CC1CN1>>CC(C)(F)CCC=N,63 ± 2
CC(C)(F)CC1CN1>>C/N=C/CC(C)(C)F,67 ± 1
CC(C)(F)CC1CN1>>C1=NC1.CC(C)(C)F,109 ± 1